Computed reactions, easiest found (electronic energies, gas phase; relative to the pair in contact; products in contact; ±0.5 kcal/mol)

reaction, barrier, reaction energy (kcal/mol)
C=[N+]([O-])[O-].CC=O >> C=C[O-].C[N+](=O)[O-]  19.4  5.8
C=[N+]([O-])[O-].CC=O >> CC(O)O.[C-]#[N+][O-]  59.1  -31.7